Computed reactions, easiest found (gas phase, no zero-point energy; from a machine-learned potential, ±3 kJ/mol)

{"reactant": "CC1=C2CN[C@H](CC1)[C@H]2F", "reactions_kj_mol": [{"product": "C=C1CC[C@@H](N)[C@@H](F)C1=C", "barrier": 194, "reaction_energy": -92}, {"product": "C=CNC/C(=C\\F)C(=C)C", "barrier": 218, "reaction_energy": 8}, {"product": "C=C(CF)/C(C)=C\\CC=N", "barrier": 409, "reaction_energy": -9}, {"product": "CC/C(C)=C1/CN=CC1F", "barrier": 409, "reaction_energy": -77}]}